[1,2] shift of a group, calculated reaction energy and barrier (electronic energies, gas phase; closed-shell steps only)

(reaction energy, barrier; kJ/mol)
N[C@]12CC[C@H](C1)SC2 → C1CC2C[NH2+][C-]1CS2: +259 ± 2, 340 ± 9
CC(C)COC#CON → CC(C)COC#C[NH2+][O-]: +86 ± 3, 291 ± 9
CC1CC(S)=NO1 → CC1C[C]N(S)O1: +216 ± 2, 329 ± 2
C[C@@H](Cl)N(C)[C@H](C)SN → C[C@@H](Cl)N(C)[C@H](C)[NH2+][S-]: +65 ± 3, 235 ± 9
O=C[SiH]1NN1 → O=C[NH+]1N[SiH-]1: +16 ± 2, 149 ± 2
CP[C@@]1(F)[C@@H](F)C[C@H]1N → C[PH](F)=C1C(N)CC1F: -6 ± 3, 276 ± 3
C=C(O)/C(C)=C\C(C)C → C/C(=C/C(C)C)C[C]O: +190 ± 2, 310 ± 2
O=C([O-])CC[N+](=O)[O-] → O=NOCCC(=O)[O-]: +30 ± 2, 275 ± 2
C=CC1=C=NC=C=C1F → C=CC1(F)C#C[CH-][N+]#C1: +256 ± 9, 380 ± 9
CNC12CN1CC2=N → C[NH+]1C(=N)CN2C[C-]21: +189 ± 2, 362 ± 9